Easiest reactions found, calculated (gas phase, no zero-point energy; reactants and products apart; ±0.03 eV)

**CCC1(F)CCC[SiH2]1**
  CC[C@H]1CCC[Si@H]1F   energy change -2.28 eV, activation energy 1.65 eV
  CCC1=CCC[SiH2]1.F   energy change +0.37 eV, activation energy 2.27 eV  (loss of hydrogen fluoride)
  C/C=C1\CCC[SiH2]1.F   energy change +0.49 eV, activation energy 2.27 eV  (loss of hydrogen fluoride)
  CCC1=[SiH]CCC1.F   energy change +1.47 eV, activation energy 2.96 eV  (loss of hydrogen fluoride)

* * *

**CCOCO/C(N)=N/SC**
  CCOCN(SC)C(N)=O   energy change -0.79 eV, activation energy 1.82 eV  ([1,3] shift of a group)
  CCOCO.CSN=C=N   energy change +1.18 eV, activation energy 2.59 eV
  C=C.CS/N=C(\N)OCO   energy change +0.81 eV, activation energy 3.15 eV  (loss of ethylene)

* * *

**C=C(O)C(O)Br.C=N/C=C/BC**
  C=N/C=C/B(C)[C@](C)(O)[C@H](O)Br   energy change -1.45 eV, activation energy 0.34 eV  (addition)
  Br.C=C(O)C=O.C=N/C=C/BC   energy change +0.25 eV, activation energy 1.48 eV  (loss of hydrogen bromide)
  CB/C=C/N(C)CC(=O)C(O)Br   energy change -1.47 eV, activation energy 1.55 eV  (addition)